Easiest computed reactions found for C#Cc1cccs1, by partner (gas phase, electronic energies; relative to separate molecules; closed-shell steps only)

- hydroxylamine → NO/C=C/c1cccs1 (barrier 47 ± 1 kcal/mol, reaction energy -31 ± 1 kcal/mol)
- cyclopentadiene → C1=C[C@@H]2C[C@H]1C=C2c1cccs1 (barrier 21 ± 1 kcal/mol, reaction energy -35 ± 1 kcal/mol)
- hydrogen sulfide → C=C=C1SC=CC1S (barrier 42 ± 2 kcal/mol, reaction energy 0 ± 1 kcal/mol)
- nitrone → CN1CC=C(c2cccs2)O1 (barrier 12 ± 1 kcal/mol, reaction energy -48 ± 1 kcal/mol)
- imidazole → C1=C[C@@H]2NC=N[C@@H]2[C@H]2C=CSC=12 (barrier 36 ± 1 kcal/mol, reaction energy 16 ± 1 kcal/mol)
- formonitrile oxide → c1csc(-c2cnoc2)c1 (barrier 15 ± 1 kcal/mol, reaction energy -78 ± 1 kcal/mol)
- phenol → O[C@]12C=C[C@H](C=C1)C=C2c1cccs1 (barrier 36 ± 1 kcal/mol, reaction energy -4 ± 1 kcal/mol)
- pyridine → C1=C[C@@H]2C=N[C@H]1C=C2c1cccs1 (barrier 33 ± 1 kcal/mol, reaction energy -15 ± 1 kcal/mol)
- hydrogen chloride → C=C(Cl)c1cccs1 (barrier 34 ± 1 kcal/mol, reaction energy -31 ± 1 kcal/mol)